Lowest calculated barriers found (gas phase, electronic energies; reactants and products apart)

reaction, barrier, reaction energy (kcal/mol)
NC1=CCCN1N=C=O>>N#COC1CCN=C1N,22.9 ± 0.6,-14.9 ± 0.6
NC1=CCCN1N=C=O>>N#CO.NC1=CCC=N1,30.4 ± 0.8,3.5 ± 0.6
NC1=CCCN1N=C=O>>N=C=O.NC1=NCC=C1,32.2 ± 0.6,-27.3 ± 0.6
NC1=CCCN1N=C=O>>NC1=NCCC1N=C=O,34.6 ± 2.1,-40.8 ± 0.6
NC1=CCCN1N=C=O>>OC1=NN2CCC=C2N1,56.9 ± 0.6,-5.5 ± 0.6
NC1=CCCN1N=C=O>>N=C1CCCN1N=C=O,67.2 ± 0.6,-13.2 ± 0.6
NC1=CCCN1N=C=O>>O=C1NC2=CCCN2N1,68.6 ± 0.6,-19.1 ± 0.6
NC1=CCCN1N=C=O>>N=C1C2CCN1N=C2O,81.0 ± 0.7,7.5 ± 0.6
C=C(S)C(O)P.S=C1CC=C1S>>O[C@@H](P)C(=[SH+])C[C@H]1CC([S-])=C1S,15.3 ± 0.8,10.6 ± 2.2
C=C(S)C(O)P.S=C1CC=C1S>>O[C@@H](P)C(=S)C[C@@]1(S)CCC1=S,17.2 ± 0.9,-26.7 ± 0.8
C=C(S)C(O)P.S=C1CC=C1S>>C[C@@](S)([C@@H]1CC(=S)C1=S)[C@@H](O)P,25.9 ± 0.9,-24.7 ± 0.8
C=C(S)C(O)P.S=C1CC=C1S>>O[C@@H](P)[C@H](S)CSC1=CCC1=S,51.2 ± 0.9,-21.4 ± 0.8